Calculated barriers (gas phase, no zero-point energy; relative to separate molecules; from a machine-learned potential, ±4 kJ/mol)

C=C1PCC1=S.CNC#CCO
1. CNC1=C(CO)CC2=C(CP2)S1; barrier 55 kJ/mol
2. C=C1C(=S)CP1C([C]NC)CO; barrier 91 kJ/mol
3. CNC#CCOCC1PCC1=S; barrier 152 kJ/mol